Addition, calculated barrier and reaction energy (gas phase, electronic energies; relative to separate molecules; closed-shell steps only; ±4 kJ/mol)

(barrier, reaction energy; kJ/mol)
FC1=NC(F)C1.NC(=S)/N=C/P | NC(=S)N(C=P)[C@@]1(F)C[C@@H](F)N1 | 86 | -97
N#CF.NN1C(F)=C1F | N=C(F)NN1C(F)=C1F | 127 | -159
C=CC(P)C#N.NCC(=O)CCl | N#CC(P)CC[NH2+]/C=C(\[O-])CCl | 142 | 10
N=C(CN)ON.N[C@@]12CO[C@@H]1N2 | NC[C@@](N)(N[C@@]12CO[C@@H]1N2)ON | 153 | -53
C1=CSNC1.C=C(N)[BH-]1C[NH2+]1 | N=C(CC1CNSC1)[BH-]1C[NH2+]1 | 151 | -121
FC1(Cl)C=N1.O=C1CC=C1F | O=C1C=C[C@@]1(F)[C@@H]1N[C@@]1(F)Cl | 127 | -139
CPC=C=S.O=NC1(Cl)C=C1 | CP(C=C=S)[NH+]([O-])C1(Cl)C=C1 | 59 | -61
FC1(Cl)C=N1.O=C1CC=C1F | O=C1C=C[C@@]1(F)N1C[C@]1(F)Cl | 165 | -114
C=NC(C)(O)N1OO1.N=C1[C@@H](N)[C@@H]1S | C[C@@](O)(NCNC1=C(S)[C@@H]1N)N1OO1 | 177 | -51
C=C=C(Cl)ON1N=CO1.CS/C=C(/C)O | CSC(C(C)=O)/C(C)=C(/Cl)ON1N=CO1 | 89 | -208